Calculated relative energies of isomers, kJ/mol (electronic energies, gas phase; best shapes found; ±2 kJ/mol)

| isomer | energy |
|---|---|
| CN1CC([O-])=C2[S+]3N(C)C213 | 0 |
| C=NCC1=C(C=O)SN1C | 15 |
| CN1CC12C(=C=O)SN2C | 133 |

---

| isomer | energy |
|---|---|
| C[C@H]1C[C@@]1(Cl)N=C=O | 0 |
| C=CC/C(Cl)=N\C=O | 30 |
| C=C/C=C(Cl)\N=C/O | 36 |
| ClC1=N[C@H]2OC[C@H]2C1 | 42 |
| Cl[C@]12C[C@H]1COC=N2 | 54 |